Computed barriers and reaction energies (gas phase, no zero-point energy; machine-learned potential, ±2 kJ/mol)

CC1=C(N)[CH2:2]S[CH:1]=C1C>>CC1=C(C)[CH2:1]S[CH:2]=C1N
broken C2–H3; formed C1–H3
activation energy 197 kJ/mol   energy change 9 kJ/mol

CC1=C(N)[CH2:2]SC=[C:1]1C>>CC1=C(N)[CH-:2][S+]=C[CH:1]1C
broken C2–H3; formed C1–H3
activation energy 228 kJ/mol   energy change 121 kJ/mol

CC1=C([NH2:2])CS[CH:1]=C1C>>CC1=C(C)[CH2:1]SCC1=[NH:2]
broken N2–H3; formed C1–H3
activation energy 266 kJ/mol   energy change 0 kJ/mol

CC1=C[S:1][CH2:2]C([NH2:3])=C1C>>C/C(C=[S:1])=C(\C)C([CH3:2])=[NH:3]
broken S1–C2, N3–H4; formed C2–H4
activation energy 390 kJ/mol   energy change 64 kJ/mol

* * *

C/N=C1\C(=O)[NH:1][CH:2]1[OH:3]>>C/N=C(\C(=O)[NH2:1])[CH:2]=[O:3]
broken N1–C2, O3–H4; formed N1–H4
activation energy 192 kJ/mol   energy change -58 kJ/mol

C/N=C1\C(=[O:1])[NH:2][CH:3]1[OH:4]>>C/N=C(\C([OH:1])=[NH:2])[CH:3]=[O:4]
broken N2–C3, O4–H5; formed O1–H5
activation energy 217 kJ/mol   energy change -6 kJ/mol

OC1NC(=[O:2])/C1=N\[CH3:1]>>OC1NC([OH:2])=C1N=[CH2:1]
broken C1–H3; formed O2–H3
activation energy 220 kJ/mol   energy change 105 kJ/mol

C/N=[C:1]1\C(=[O:2])N[CH:3]1[OH:4]>>CN=[C:1]=C(N[CH:3]=[O:4])[OH:2]
broken C1–C3, O4–H5; formed O2–H5
activation energy 259 kJ/mol   energy change 74 kJ/mol

C/N=C1\C(=[O:1])[NH:2]C1O>>C/N=C1\C([OH:1])=[N:2]C1O
broken N2–H3; formed O1–H3
activation energy 267 kJ/mol   energy change 66 kJ/mol

C/N=[C:1]1/C(O)[NH:3][C:2]1=O>>C/N=[CH:1]/C(O)[N:3]=[C:2]=O
broken C1–C2, N3–H4; formed C1–H4
activation energy 397 kJ/mol   energy change -43 kJ/mol